Computed reactions, easiest found (electronic energies, gas phase; products apart; closed-shell steps only)

{
  "reactant": "C#C[C@]1(O)SCCN[C@H]1N",
  "reactions_kcal_mol": [
    {
      "product": "C=C=C(O)SCCNC=N",
      "reaction_energy": 9.6,
      "barrier": 46.1,
      "error": 0.7
    },
    {
      "product": "C=C=C(O)C(N)NCC=S",
      "reaction_energy": 20.3,
      "barrier": 48.3,
      "error": 0.7
    },
    {
      "product": "C#CC(=O)C(N)NCCS",
      "reaction_energy": 11.9,
      "barrier": 52.3,
      "error": 0.7
    },
    {
      "product": "C#CC1(O)C=NCCS1.N",
      "reaction_energy": 20.9,
      "barrier": 61.4,
      "error": 0.7,
      "type": "loss of ammonia"
    },
    {
      "product": "C#CC(O)(C=N)SCCN",
      "reaction_energy": 16.4,
      "barrier": 66.4,
      "error": 0.7
    },
    {
      "product": "C#C/C(O)=C(\\N)NCCS",
      "reaction_energy": 8.4,
      "barrier": 67.7,
      "error": 2.1
    },
    {
      "product": "C#C[C@](O)(S)[C@H](N)NC=C",
      "reaction_energy": 19.3,
      "barrier": 84.8,
      "error": 2.1
    },
    {
      "product": "C#CC(=O)SCCNCN",
      "reaction_energy": 8.6,
      "barrier": 93.4,
      "error": 0.7
    }
  ]
}

{
  "reactant": "CO[C@H]1[C@H]2O[C@@H](O)CN12",
  "reactions_kcal_mol": [
    {
      "product": "CO[C@H]1[C@@H](O)N1CC=O",
      "reaction_energy": 5.0,
      "barrier": 50.6,
      "error": 0.6
    },
    {
      "product": "CO[C][C@@H]1NC[C@H](O)O1",
      "reaction_energy": 33.1,
      "barrier": 54.3,
      "error": 0.6
    },
    {
      "product": "COC1=NCC(O)OC1",
      "reaction_energy": -29.5,
      "barrier": 65.1,
      "error": 2.2
    },
    {
      "product": "CO[C@H]1[C@H]2OC=CN12.O",
      "reaction_energy": 22.4,
      "barrier": 73.4,
      "error": 0.7,
      "type": "loss of water"
    },
    {
      "product": "CO[C@H]1[C@@H](OC=O)N1C",
      "reaction_energy": -2.2,
      "barrier": 89.1,
      "error": 0.6
    }
  ]
}

{
  "reactant": "C=NC1=CN=C(O)CC1",
  "reactions_kcal_mol": [
    {
      "product": "C=NC1=CNC(=O)CC1",
      "reaction_energy": -10.7,
      "barrier": 35.0,
      "error": 0.6,
      "type": "[1,3] hydrogen shift"
    },
    {
      "product": "C=NC1=CCC(O)N=C1",
      "reaction_energy": 12.2,
      "barrier": 54.1,
      "error": 0.6,
      "type": "[1,5] hydrogen shift"
    },
    {
      "product": "C/N=C1/[C@@H]2N=C(O)C[C@H]12",
      "reaction_energy": 25.8,
      "barrier": 66.8,
      "error": 0.6
    },
    {
      "product": "C=N[C@H]1C=N[C@@]2(O)C[C@@H]12",
      "reaction_energy": 28.4,
      "barrier": 73.0,
      "error": 0.6
    },
    {
      "product": "OC12CCC(=NC1)C=N2",
      "reaction_energy": 49.2,
      "barrier": 73.5,
      "error": 0.7,
      "type": "ring closure (ring of 6)"
    }
  ]
}

{
  "reactant": "CCCCN(C)N",
  "reactions_kcal_mol": [
    {
      "product": "CCC/C=N\\C.N",
      "reaction_energy": -9.4,
      "barrier": 77.2,
      "error": 0.5,
      "type": "loss of ammonia"
    },
    {
      "product": "[CH2-][NH+](N)CCCC",
      "reaction_energy": 57.9,
      "barrier": 81.2,
      "error": 0.5,
      "type": "[1,2] hydrogen shift"
    }
  ]
}